Computed reactant, transition state and product (electronic energies, gas phase; ±3 kJ/mol)

N/C([SiH3])=C1\NN2OC=C12 → N/C([SiH3])=C1\NN=C1C=O (ring opening)

Start (Å)
N -1.292 -1.482 1.203
C -0.717 -0.274 0.751
Si -1.645 1.308 1.041
C 0.391 -0.263 0.005
N 1.285 -1.317 -0.430
N 2.272 -0.340 -0.845
O 2.268 -0.109 -2.377
C 1.296 0.815 -2.148
C 1.204 0.678 -0.792
H -0.722 -2.301 1.057
H -1.620 -1.446 2.155
H -1.978 1.413 2.478
H -0.793 2.437 0.630
H -2.910 1.321 0.280
H 1.695 -1.934 0.263
H 0.906 1.435 -2.938

Saddle point (Å), 24 kJ/mol above the start
N -1.090 -1.504 1.272
C -0.628 -0.266 0.760
Si -1.682 1.253 0.881
C 0.532 -0.213 0.100
N 1.571 -1.196 -0.052
N 2.506 -0.247 -0.650
O 2.426 -0.124 -2.216
C 1.434 0.777 -2.019
C 1.373 0.742 -0.658
H -0.331 -2.132 1.505
H -1.678 -1.393 2.085
H -2.050 1.481 2.295
H -0.910 2.391 0.354
H -2.932 1.097 0.111
H 1.415 -2.029 -0.609
H 0.940 1.271 -2.840

Product (Å), -313 kJ/mol from the start
N -1.049 -1.339 1.568
C -0.586 -0.381 0.683
Si -1.763 1.016 0.277
C 0.614 -0.516 0.089
N 1.628 -1.533 0.244
N 2.444 -0.828 -0.716
O 2.349 1.285 -2.749
C 1.436 1.078 -1.984
C 1.478 0.041 -0.944
H -0.414 -2.078 1.825
H -1.641 -1.029 2.319
H -2.330 1.488 1.557
H -1.029 2.104 -0.386
H -2.855 0.526 -0.579
H 2.100 -1.604 1.139
H 0.513 1.677 -2.022

Changing bonds at start, saddle and product (Å; atoms numbered as listed): N6–O7 1.55, 1.57, 2.93


C[C@]12CC[C@H](C1)OC2 → CC1(CO)CC=CC1

Start (Å)
C -1.243 -1.622 -0.489
C -0.425 -0.412 -0.109
C 0.452 0.173 -1.233
C 1.434 1.104 -0.472
C 0.987 0.910 0.978
C 0.604 -0.563 1.020
O -0.275 1.573 1.141
C -1.239 0.751 0.462
H -1.948 -1.384 -1.288
H -1.814 -1.992 0.363
H -0.599 -2.426 -0.844
H 0.983 -0.629 -1.748
H -0.148 0.703 -1.972
H 2.472 0.797 -0.610
H 1.342 2.149 -0.758
H 1.664 1.286 1.738
H 1.423 -1.233 0.759
H 0.161 -0.856 1.971
H -1.986 0.406 1.182
H -1.736 1.333 -0.317

Saddle point (Å), 287 kJ/mol above the start
C -1.797 -1.004 0.100
C -0.463 -0.302 -0.015
C 0.063 0.285 1.315
C 1.201 1.175 0.814
C 0.909 1.450 -0.551
C -0.434 0.936 -0.923
O 1.764 -0.403 -0.934
C 0.621 -1.181 -0.666
H -2.148 -1.340 -0.876
H -1.719 -1.878 0.748
H -2.551 -0.341 0.524
H 0.406 -0.498 1.994
H -0.729 0.846 1.823
H 1.755 1.865 1.434
H 1.928 0.275 0.243
H 1.505 2.102 -1.175
H -1.187 1.665 -0.602
H -0.566 0.712 -1.980
H 0.879 -2.022 -0.015
H 0.216 -1.594 -1.600

Product (Å), 28 kJ/mol from the start
C -1.794 -0.772 0.162
C -0.372 -0.270 -0.039
C 0.251 0.246 1.285
C 0.988 1.494 0.886
C 0.685 1.870 -0.359
C -0.300 0.939 -1.006
O 1.785 -1.053 -0.965
C 0.467 -1.418 -0.592
H -2.237 -1.086 -0.783
H -1.817 -1.624 0.845
H -2.419 0.015 0.585
H 0.902 -0.505 1.744
H -0.522 0.475 2.023
H 1.648 2.032 1.551
H 2.091 -0.365 -0.370
H 1.072 2.753 -0.848
H -1.275 1.422 -1.106
H 0.014 0.632 -2.004
H 0.494 -2.227 0.149
H -0.003 -1.808 -1.497

Changing bonds at start, saddle and product (Å; atoms numbered as listed): C4–H15 1.09, 1.29, 2.50; C5–O7 1.43, 2.08, 3.18; O7–H15 2.56, 1.37, 0.96


C=CC1=C[C@H]2NCC[C@@]2(C)O1 → C=CC(=O)/C=C1/NCCC1C

Start (Å)
C 0.668 -3.477 -1.702
C 0.379 -2.186 -1.879
C 0.230 -1.223 -0.792
C 0.714 -1.226 0.459
C 0.311 0.040 1.135
N 1.420 0.982 1.365
C 0.839 2.296 1.071
C -0.079 2.088 -0.139
C -0.646 0.684 0.088
C -2.098 0.658 0.501
O -0.516 -0.125 -1.112
H 0.789 -3.896 -0.711
H 0.782 -4.141 -2.544
H 0.223 -1.790 -2.875
H 1.345 -1.989 0.882
H -0.208 -0.114 2.084
H 2.135 0.786 0.673
H 0.258 2.617 1.940
H 1.621 3.033 0.903
H 0.509 2.083 -1.056
H -0.859 2.842 -0.231
H -2.403 -0.359 0.750
H -2.246 1.290 1.378
H -2.728 1.023 -0.308

Saddle point (Å), 255 kJ/mol above the start
C 0.540 -3.745 -1.255
C 0.423 -2.563 -1.864
C 0.151 -1.272 -1.174
C 0.597 -1.100 0.155
C 0.432 0.208 0.704
N 1.558 1.019 1.110
C 1.019 2.367 1.342
C -0.260 2.471 0.496
C -0.688 1.049 0.382
C -2.057 0.571 0.129
O -0.416 -0.370 -1.837
H 0.458 -3.835 -0.180
H 0.702 -4.651 -1.820
H 0.464 -2.490 -2.944
H 1.255 -1.807 0.633
H -0.275 0.208 1.668
H 2.231 1.005 0.354
H 0.762 2.462 2.398
H 1.761 3.122 1.102
H -0.035 2.804 -0.523
H -1.019 3.130 0.911
H -2.145 -0.477 0.413
H -2.802 1.183 0.636
H -2.217 0.603 -0.953

Product (Å), -29 kJ/mol from the start
C 1.054 -3.683 -1.316
C -0.167 -3.247 -0.995
C -0.508 -1.881 -0.507
C 0.561 -1.046 0.008
C 0.403 0.247 0.396
N 1.393 0.975 1.001
C 0.842 2.085 1.771
C -0.390 2.446 0.950
C -0.816 1.133 0.262
C -1.232 1.372 -1.185
O -1.692 -1.545 -0.540
H 1.932 -3.059 -1.218
H 1.200 -4.681 -1.701
H -1.032 -3.883 -1.133
H 1.521 -1.511 0.181
H -1.638 0.650 0.791
H 2.187 0.475 1.364
H 0.569 1.764 2.780
H 1.560 2.898 1.848
H -0.114 3.176 0.189
H -1.182 2.876 1.558
H -1.578 0.455 -1.652
H -2.041 2.102 -1.216
H -0.392 1.773 -1.753

Bond lengths, start to saddle to product (Å; atoms in order): C5–H16 1.09, 1.20, 2.12; C9–O11 1.45, 2.65, 2.93; C9–H16 2.19, 1.59, 1.09